Lowest calculated barriers found (gas phase, electronic energies; products apart; ±3 kJ/mol)

**C=C(CC)[C@H](O)[C@H](C)N**

| product | barrier (kJ/mol) | reaction energy (kJ/mol) | kind |
|---|---|---|---|
| CC/C(C)=C/O.CC=N | 229 | +76 |  |
| C=CN.CC/C(C)=C/O | 255 | +89 |  |
| C=C(CC)/C(O)=C\C.N | 312 | +60 | loss of ammonia |
| C=C(/C=C(\C)N)CC.O | 322 | +39 | loss of water |
| C=C(C=O)CC.CCN | 386 | +59 |  |